Calculated reactions and barriers (electronic energies, gas phase; reactants and products apart; closed-shell steps only)

reactant: C[C:1]1=[CH:2]CN1O.Cl[C@H]1[C@@H]2C[CH2:3][N:4]12
product: C[C@:1]12N(O)C[C@H:2]1[CH2:3]C[C@H]1[C@H](Cl)[N:4]12
bonds: broken C3–N4; formed C1–N4, C2–C3
barrier: 273 ± 9 kJ/mol
reaction energy: -246 ± 4 kJ/mol

reactant: C[CH:1]1C(C(=O)F)=C[O:2]1
product: C/[CH:1]=C(/C=[O:2])C(=O)F
bonds: broken C1–O2
barrier: 95 ± 3 kJ/mol
reaction energy: -77 ± 2 kJ/mol

reactant: C[CH:1]1C(C(F)=[O:3])=C[O:2]1
product: C[CH:1]1C(C=[O:2])=C(F)[O:3]1
bonds: broken C1–O2; formed C1–O3
barrier: 164 ± 2 kJ/mol
reaction energy: 57 ± 2 kJ/mol

reactant: C[CH:1]1C([C:3](=O)[F:4])=C[O:2]1
product: C[CH:1](C(C=[O:2])=[C:3]=O)[F:4]
bonds: broken C1–O2, C3–F4; formed C1–F4
barrier: 174 ± 2 kJ/mol
reaction energy: -28 ± 2 kJ/mol

reactant: N=C1CNC1[NH2:3].O=[C:1]1C(F)N[S:2]1
product: N=C1CN[C@@H]1[NH:3][C:1](=O)[C@H](F)N[SH:2]
bonds: broken C1–S2, N3–H4; formed C1–N3, S2–H4
barrier: 85 ± 4 kJ/mol
reaction energy: -132 ± 4 kJ/mol

reactant: N=C1C[NH:3]C1N.O=[C:1]1SN[CH:2]1F
product: N=C1C[N:3]([C:1](=O)SN[CH2:2]F)C1N
bonds: broken C1–C2, N3–H4; formed C1–N3, C2–H4
barrier: 210 ± 4 kJ/mol
reaction energy: -153 ± 4 kJ/mol

reactant: C=CC[N+](=[CH2:1])[BH3-:2]
product: C=CCN([CH3:1])[BH2:2]
bonds: broken B2–H3; formed C1–H3
barrier: 134 ± 2 kJ/mol
reaction energy: -126 ± 2 kJ/mol

reactant: C([N+:2](=[CH2:1])[BH3-:5])[CH:3]=[CH2:4]
product: C1[N+:2]2([CH2:1][BH2-:5]2)[CH:3]1[CH3:4]
bonds: broken B5–H6; formed C1–B5, N2–C3, C4–H6
barrier: 215 ± 2 kJ/mol
reaction energy: 27 ± 2 kJ/mol

reactant: C(C[N+](=[CH2:1])[BH3-:3])=[CH2:2]
product: C1=[CH:2][CH2:1]N([BH2:3])C1.[H:4][H:5]
bonds: broken C2–H4, B3–H5; formed C1–C2, H4–H5
barrier: 218 ± 2 kJ/mol
reaction energy: -51 ± 2 kJ/mol

reactant: C=C[CH2:2][N+:1](=C)[BH3-:3]
product: C=C[CH3:2].C=[N:1][BH2:3]
bonds: broken N1–C2, B3–H4; formed C2–H4
barrier: 329 ± 2 kJ/mol
reaction energy: -23 ± 2 kJ/mol

reactant: [BH3-][N+](C[CH:2]=[CH2:3])=[CH2:1]
product: [BH3-][N+]1=[CH:1][CH:2]([CH3:3])C1
bonds: broken C1–H4; formed C1–C2, C3–H4
barrier: 393 ± 2 kJ/mol
reaction energy: -5 ± 2 kJ/mol

reactant: CCC(=[S:1])[NH:2]CCl
product: CC/C([SH:1])=[N:2]\CCl
bonds: broken N2–H3; formed S1–H3
barrier: 155 ± 2 kJ/mol
reaction energy: 49 ± 2 kJ/mol

reactant: CCC(=S)[NH:1][CH2:2][Cl:3]
product: CCC(=S)[N:1]=[CH2:2].[ClH:3]
bonds: broken N1–H4, C2–Cl3; formed Cl3–H4
barrier: 169 ± 2 kJ/mol
reaction energy: 106 ± 2 kJ/mol

reactant: CCC(=[S:1])[NH:2][CH2:3]Cl
product: CCC([S:1][CH2:3]Cl)=[NH:2]
bonds: broken N2–C3; formed S1–C3
barrier: 291 ± 2 kJ/mol
reaction energy: 29 ± 2 kJ/mol

reactant: ClCN[C:2](C[CH3:1])=[S:3]
product: ClCN[C:2]1([SH:3])C[CH2:1]1
bonds: broken C1–H4; formed C1–C2, S3–H4
barrier: 338 ± 2 kJ/mol
reaction energy: 104 ± 2 kJ/mol

reactant: C[CH2:1][C:2](=S)[NH:3]CCl
product: C[CH3:1].S=[C:2]=[N:3]CCl
bonds: broken C1–C2, N3–H4; formed C1–H4
barrier: 372 ± 2 kJ/mol
reaction energy: 73 ± 2 kJ/mol

reactant: CC[N:2](C=[CH2:1])[C:3](O)(CC)[OH:4]
product: CC/[N:2]=C/[CH3:1].CC[C:3](O)=[O:4]
bonds: broken N2–C3, O4–H5; formed C1–H5
barrier: 122 ± 3 kJ/mol
reaction energy: -32 ± 3 kJ/mol

reactant: C=CN(CC)[C:1](CC)([OH:2])[OH:3]
product: C=CN(CC)[C:1](CC)=[O:2].[OH2:3]
bonds: broken C1–O3, O2–H4; formed O3–H4
barrier: 154 ± 3 kJ/mol
reaction energy: -26 ± 3 kJ/mol

reactant: C=CN(CC)[C:1](O)([OH:2])[CH2:3]C
product: C=CN(CC)[C:1](O)=[O:2].C[CH3:3]
bonds: broken C1–C3, O2–H4; formed C3–H4
barrier: 323 ± 3 kJ/mol
reaction energy: -48 ± 3 kJ/mol

reactant: C=C[N:1](C(O)(O)CC)[CH2:2][CH3:3]
product: C=C[NH:1]C(O)(O)CC.[CH2:2]=[CH2:3]
bonds: broken N1–C2, C3–H4; formed N1–H4
barrier: 342 ± 3 kJ/mol
reaction energy: 86 ± 3 kJ/mol

reactant: CCN(C(O)(O)[CH2:3]C)[CH:2]=[CH2:1]
product: CCN1C(O)(O)[CH:3](C)[CH2:1][CH2:2]1
bonds: broken C3–H4; formed C1–C3, C2–H4
barrier: 460 ± 3 kJ/mol
reaction energy: -64 ± 3 kJ/mol